Calculated reactions, lowest barriers found (gas phase, electronic energies; reactants and products apart; closed-shell steps only)

reaction, barrier, reaction energy (kcal/mol)
C1CSCO1.CC([SiH3])CS >> CSCCO[SiH2]C(C)CS  56.7 ± 0.7  -45.1 ± 0.7
C1CSCO1.CC([SiH3])CS >> CCSCO[SiH2]C(C)CS  66.0 ± 0.7  -44.9 ± 0.7
C=C1C[C@@H]2S[C@H]2[C@]1(C)F >> C=C1CC=C(S)C1(C)F  14.6 ± 2.1  -52.6 ± 0.6
C=C1C[C@@H]2S[C@H]2[C@]1(C)F >> C=C1CC=[S+][CH-]C1(C)F  15.7 ± 0.7  -21.1 ± 0.6
C=C1C[C@@H]2S[C@H]2[C@]1(C)F >> C=C1CC(S)=CC1(C)F  16.6 ± 2.1  -52.4 ± 0.6
C=C=C(C)C(NC)N(C)OC >> C/N=C/N(C)OC.CC#CC  46.3 ± 0.8  9.4 ± 0.8
C=C=C(C)C(NC)N(C)OC >> C=C=C(C)C(N=C)NC.CO  62.6 ± 0.8  -15.8 ± 0.8